Loss of ethylene: 6 computed examples (gas phase, electronic energies; products apart; closed-shell steps only)

(reaction energy, barrier; kcal/mol)
CCC(O)(N=C=O)C(=S)Cl | C=C.O=C/N=C(/O)C(=S)Cl | +39.7 ± 0.7 | 69.8 ± 0.7
C=CSPCCC | C=C.CCCP=S | +13.8 ± 0.5 | 50.2 ± 2.1
COCC[Si](C)(C)Cl | C=C.CO[Si](C)(C)Cl | -7.7 ± 0.6 | 46.4 ± 0.6
CCO/C(=N/N)C(=O)C(Cl)Cl | C=C.N/N=C(/O)C(=O)C(Cl)Cl | +18.6 ± 0.8 | 71.2 ± 0.8
C=C=C(CC)C(=C)[SiH2]C | C=C.C=C(C#CC)[SiH2]C | +25.0 ± 0.6 | 60.8 ± 0.7
CCCC/C(Cl)=N/C | C=C.CC/C(Cl)=N/C | +25.8 ± 0.6 | 95.7 ± 2.1